[1,2] hydrogen shift, calculated reaction energy (gas phase, no zero-point energy; closed-shell steps only)

reaction energy in kJ/mol
- O=C(O)C1C[CH+]CCC1 → O=C(O)C1[CH+]CCCC1: 28 ± 2
- FC(F)C1C[CH+]CCC1 → FC(F)C1[CH+]CCCC1: 16 ± 3
- CC(Cl)(Br)SC1=CNN1 → CC(Cl)(Br)SC1=[NH+][N-]C1: 51 ± 3
- O=C=CC1=NNN1 → O=C=CC1N=[NH+][N-]1: 74 ± 2
- CC1=C(N=O)NNC1C → CC1=[NH+]N/C(=N\[O-])C1C: 91 ± 3
- C=C(C#CC=N)/N=N\S → C=C(C#CC=N)/N=[NH+]\[S-]: 1 ± 3
- C=C(Br)C1=C[SiH](O)CN1CC → C=C(Br)C1=[N+](CC)C[Si-](O)C1: 152 ± 3
- CC(=S)C1C=NNC1 → CC(=S)C1[C]NNC1: 157 ± 2
- CCC1=CC=NC1 → CCC1=C[C]NC1: 146 ± 2
- CC1=C(N=O)NNC1C → CC1=C(C)/C(=N\[O-])N[NH2+]1: 158 ± 3
- CC1C[N+]2=CSC([O-])=C12 → CC1C[NH+]2[C]SC([O-])=C12: 266 ± 3
- CO/C([S-])=N/CC(F)(F)F → [CH2-][OH+]/C([S-])=N/CC(F)(F)F: 309 ± 3